Computed reactions and barriers (electronic energies, gas phase; relative to separate molecules; closed-shell steps only)

C[C@@H]1[SiH2]CC[C@H:2]([SH:3])[O:1]1>>CC([SiH2]CC[CH:2]=[S:3])[OH:1]
broken O1–C2, S3–H4; formed O1–H4
barrier 1.65 ± 0.02 eV, ΔE = 0.47 ± 0.02 eV

C[C@H]1O[C@@H:1]([SH:2])[CH2:3]C[SiH2]1>>CC(O[CH:1]=[S:2])[SiH2]C[CH3:3]
broken C1–C3, S2–H4; formed C3–H4
barrier 3.51 ± 0.02 eV, ΔE = 0.18 ± 0.03 eV

* * *

C[SH:3].Cc1ccc(/[CH:1]=[CH:2]/O)cc1>>Cc1ccc([CH:1]([CH2:2]O)[S:3]C)cc1
broken S3–H4; formed C1–S3, C2–H4
barrier 2.02 ± 0.09 eV, ΔE = -0.79 ± 0.04 eV

* * *

C=C/[CH:1]=[CH:2]\O.N[NH2:3]>>C=C[CH2:1][CH:2](O)[NH:3]N
broken N3–H4; formed C1–H4, C2–N3
barrier 2.03 ± 0.02 eV, ΔE = -0.87 ± 0.02 eV

N[NH2:3].O/C=C\[CH:1]=[CH2:2]>>N[NH:3][CH2:2][CH2:1]/C=C\O
broken N3–H4; formed C1–H4, C2–N3
barrier 2.25 ± 0.02 eV, ΔE = -0.83 ± 0.02 eV